Computed reactions and barriers (gas phase, electronic energies; reactants and products apart)

reactant: COC(=O)[CH2:1]C=[CH2:2].[CH2:3]=[PH:4]
product: COC(=O)/[CH:1]=C/[CH2:2][CH2:3][PH2:4]
bonds: broken C1–H5; formed C2–C3, H5–P4
barrier: 19 ± 1 kcal/mol
reaction energy: -28 ± 1 kcal/mol

reactant: C=[PH:3].COC(=O)C[CH:1]=[CH2:2]
product: C=[P:3][CH2:2][CH2:1]CC(=O)OC
bonds: broken P3–H4; formed C1–H4, C2–P3
barrier: 30 ± 1 kcal/mol
reaction energy: -28 ± 1 kcal/mol

reactant: C=[PH:3].COC(=O)C[CH:1]=[CH2:2]
product: C=[P:3][CH:1](CC(=O)OC)[CH3:2]
bonds: broken P3–H4; formed C1–P3, C2–H4
barrier: 31 ± 1 kcal/mol
reaction energy: -29 ± 1 kcal/mol

reactant: C=CC[C:1](OC)=[O:2].C=[PH:3]
product: C=CC[C:1](OC)([OH:2])[P:3]=C
bonds: broken P3–H4; formed C1–P3, O2–H4
barrier: 52 ± 1 kcal/mol
reaction energy: 6 ± 1 kcal/mol

reactant: C=CC[C:1](=O)[O:2]C.C=[PH:3]
product: C=CC[CH:1]=O.C=[P:3][O:2]C
bonds: broken C1–O2, P3–H4; formed C1–H4, O2–P3
barrier: 52 ± 1 kcal/mol
reaction energy: 3 ± 1 kcal/mol

reactant: C=[CH:1]CC(=O)OC.[CH2:2]=[PH:3]
product: C=[C:1](CC(=O)OC)[PH:3][CH3:2]
bonds: broken C1–H4; formed C1–P3, H4–C2
barrier: 53 ± 2 kcal/mol
reaction energy: -29 ± 1 kcal/mol

reactant: COC(=O)C[CH:1]=[CH2:2].C[N+](=[CH2:3])[O-:4]
product: COC(=O)C[CH:1]1[CH2:2][CH2:3]N(C)[O:4]1
bonds: formed C1–O4, C2–C3
barrier: 14 ± 1 kcal/mol
reaction energy: -34 ± 1 kcal/mol

reactant: COC(=O)C[CH:1]=[CH2:2].C[N+](=[CH2:3])[O-:4]
product: COC(=O)C[CH:1]1[CH2:2][O:4]N(C)[CH2:3]1
bonds: formed C1–C3, C2–O4
barrier: 16 ± 1 kcal/mol
reaction energy: -32 ± 1 kcal/mol

reactant: C=CCC(=[O:1])[O:2][CH3:3].C[N+](=[CH2:4])[O-:5]
product: C=CCC([O:1][CH2:4]N(C)[O:5][CH3:3])=[O:2]
bonds: broken O2–C3; formed O1–C4, C3–O5
barrier: 39 ± 1 kcal/mol
reaction energy: -14 ± 1 kcal/mol

reactant: C=C[CH2:1][C:2](=O)OC.C=[N+:3](C)[O-:4]
product: C=C[CH2:1][O:4][C:2](=O)OC.C=[N:3]C
bonds: broken C1–C2, N3–O4; formed C1–O4, C2–O4
barrier: 60 ± 1 kcal/mol
reaction energy: -33 ± 1 kcal/mol

reactant: CC(=[CH2:1])[S:2][C@H:3]1[C@H](C)C[NH:4]1
product: CC([CH3:1])=[S:2].CC1C[N:4]=[CH:3]1
bonds: broken S2–C3, N4–H5; formed C1–H5
barrier: 35 ± 1 kcal/mol
reaction energy: 17 ± 1 kcal/mol

reactant: CC(=[CH2:1])[S:2][C@@H:3]1NC[C@H]1C
product: CC([CH2:1][C@@H:3]1NC[C@H]1C)=[S:2]
bonds: broken S2–C3; formed C1–C3
barrier: 46 ± 1 kcal/mol
reaction energy: -5 ± 1 kcal/mol

reactant: C=C(C)S[C@@H:1]1[NH:2][CH2:3][C@H:4]1C
product: C=C(C)S[CH:1]=[NH:2].C[CH:4]=[CH2:3]
bonds: broken C1–C4, N2–C3
barrier: 67 ± 2 kcal/mol
reaction energy: 11 ± 1 kcal/mol

reactant: C=[C:1]([CH3:2])[S:3][C@@H]1NC[C@H]1C
product: C=[C:1]=[CH2:2].C[C@@H]1CN[C@H]1[SH:3]
bonds: broken C1–S3, C2–H4; formed S3–H4
barrier: 91 ± 1 kcal/mol
reaction energy: 37 ± 1 kcal/mol

reactant: C=[CH:1][N:2](N)[C:3](C)=C=[S:4]
product: C=[C:1]=[N:2]N.C[C:3]#C[SH:4]
bonds: broken C1–H5, N2–C3; formed S4–H5
barrier: 54 ± 1 kcal/mol
reaction energy: 33 ± 1 kcal/mol